Calculated reactions and barriers (gas phase, electronic energies; products apart; closed-shell steps only)

NCC(=O)S[C@@:1]12CN1[C@:2]2(N)F → NCC(=O)S[C:1]1=[N+]([C-:2](N)F)C1 (ring opening): broken C1-C2; activation energy 129 ± 3 kJ/mol; ΔE 114 ± 3 kJ/mol

NCC(=[O:1])[S:2][C@@:3]12C[N:4]1[C@:5]2(N)F → NCC([O:1][C:5](N)(F)[C:3]1=[N:4]C1)=[S:2] (rearrangement): broken S2-C3, N4-C5; formed O1-C5; activation energy 133 ± 3 kJ/mol; ΔE 27 ± 3 kJ/mol

NCC(=O)S[C@@:1]12[CH2:2][N:3]1[C@:4]2(N)F → NCC(=O)S[C:1](=[CH2:2])/[N:3]=[C:4](/N)F (rearrangement): broken C1-C4, C2-N3; activation energy 151 ± 3 kJ/mol; ΔE -154 ± 3 kJ/mol

NC[C:1](=O)[S:2][C@@:3]12C[N:4]1[C@:5]2(N)F → NC[C:1](=O)[C:3](C/[N:4]=[C:5](/N)F)=[S:2] (rearrangement): broken C1-S2, C3-N4, C3-C5; formed C1-C3; activation energy 171 ± 3 kJ/mol; ΔE -130 ± 3 kJ/mol

CC1=N[CH2:1][CH:2]2C[N:3]12 → CC1=[N:3]C[CH2:2][CH:1]=N1 (rearrangement): broken C1-H4, C2-N3; formed C2-H4; activation energy 210 ± 2 kJ/mol; ΔE -64 ± 2 kJ/mol

CC1=N[CH2:1][CH:2]2[CH2:3][N:4]12 → C/C(N=[CH2:1])=[N:4]/[CH:2]=[CH2:3] (rearrangement): broken C1-C2, C3-N4; activation energy 221 ± 9 kJ/mol; ΔE 30 ± 2 kJ/mol

CC1=[N:1][CH2:2][CH:3]2C[N:4]12 → CC1=[N:4]C[CH:3]=[CH:2][NH:1]1 (rearrangement): broken C2-H5, C3-N4; formed N1-H5; activation energy 247 ± 2 kJ/mol; ΔE -78 ± 2 kJ/mol

CC1=[N:1]C[CH:2]2[CH2:3][N:4]12 → CC1=[N:4][CH:3]=[CH:2]C[NH:1]1 (rearrangement): broken C2-N4, C3-H5; formed N1-H5; activation energy 266 ± 2 kJ/mol; ΔE -73 ± 2 kJ/mol

C1C2C[N:2]=C([CH3:1])N12 → C1C2C[NH:2]C(=[CH2:1])N12 ([1,3] hydrogen shift): broken C1-H3; formed N2-H3; activation energy 311 ± 2 kJ/mol; ΔE 46 ± 2 kJ/mol

CCC(=C=[CH2:1])[CH2:2][Br:3] → CCC(C#[CH:1])=[CH2:2].[BrH:3] (loss of hydrogen bromide): broken C1-H4, C2-Br3; formed Br3-H4; activation energy 191 ± 2 kJ/mol; ΔE 85 ± 2 kJ/mol

C=[C:1]=C(CC)[CH2:2][Br:3] → C=[C:1](C(CC)=[CH2:2])[Br:3] ([1,3] shift of a group): broken C2-Br3; formed C1-Br3; activation energy 193 ± 9 kJ/mol; ΔE -47 ± 2 kJ/mol

BrC[C:2](=C=[CH2:1])[CH2:3][CH3:4] → BrC[C:2]#C[CH3:1].[CH2:3]=[CH2:4] (loss of ethylene): broken C2-C3, C4-H5; formed C1-H5; activation energy 244 ± 2 kJ/mol; ΔE 115 ± 2 kJ/mol

C=C(C)N1CC(C)[N:1]([O:2]C)[CH2:3]1 → C=C(C)N1CC(C)[N:1]=[CH:3]1.C[OH:2] (loss of methanol): broken N1-O2, C3-H4; formed O2-H4; activation energy 429 ± 3 kJ/mol; ΔE -129 ± 3 kJ/mol

CC1=C(OC#N)[CH2:1][CH2:2]N=C1 → C/C(=C/N=[CH2:2])C(OC#N)=[CH2:1] (ring opening): broken C1-C2; activation energy 184 ± 3 kJ/mol; ΔE 97 ± 3 kJ/mol

CC1=[C:1](OC#N)C[CH2:2]N=C1 → CC1=CN=[CH:2]C[CH:1]1OC#N ([1,5] hydrogen shift): broken C2-H3; formed C1-H3; activation energy 190 ± 3 kJ/mol; ΔE -6 ± 3 kJ/mol

N#[C:3][O:2]C1=C([CH3:1])C=NCC1 → C1=NCCC(=[O:2])C1=[CH2:1].N#[CH:3] (loss of hydrogen cyanide): broken C1-H4, O2-C3; formed C3-H4; activation energy 240 ± 3 kJ/mol; ΔE -3 ± 3 kJ/mol

CC1=[C:1]([O:2]C#[N:3])[CH2:4]CN=C1 → C(=[O:2])=[NH:3].CC1=[C:1]=[CH:4]CN=C1 (loss of isocyanic acid): broken C1-O2, C4-H5; formed N3-H5; activation energy 240 ± 3 kJ/mol; ΔE 140 ± 3 kJ/mol

O=[C:1]1[SiH2:2]C(Br)CC[S:3]1 → BrC1CC[S:3][SiH2:2]1.[O+]#[C-:1] (loss of carbon monoxide): broken C1-Si2, C1-S3; formed Si2-S3; activation energy 98 ± 2 kJ/mol; ΔE -54 ± 2 kJ/mol

O=C1SCC[CH:2]([Br:3])[SiH2:1]1 → O=C1SCC[CH2:2][SiH:1]1[Br:3] (rearrangement): broken Si1-H4, C2-Br3; formed Si1-Br3, C2-H4; activation energy 211 ± 2 kJ/mol; ΔE -151 ± 2 kJ/mol

O=[C:1]1[SiH2:2]C(Br)CC[S:3]1 → O=[C:1]=[SiH:2]C(Br)CC[SH:3] (rearrangement): broken C1-S3, Si2-H4; formed S3-H4; activation energy 212 ± 2 kJ/mol; ΔE 128 ± 2 kJ/mol

O=C1[SiH2][CH:1]([Br:2])[CH2:3]CS1 → O=C1[SiH2][CH:1]=[CH:3]CS1.[BrH:2] (loss of hydrogen bromide): broken C1-Br2, C3-H4; formed Br2-H4; activation energy 234 ± 2 kJ/mol; ΔE 80 ± 2 kJ/mol

BrC1CCSC(=[O:1])[SiH2:2]1 → BrC1CCSC([OH:1])=[SiH:2]1 ([1,3] hydrogen shift): broken Si2-H3; formed O1-H3; activation energy 253 ± 2 kJ/mol; ΔE 136 ± 3 kJ/mol